Lowest calculated barriers found (gas phase, electronic energies; relative to separate molecules; machine-learned potential, ±0.04 eV)

Reactions of C=C(/C=N\C(C)Br)PS
* C/C=N/C=C(\CBr)PS, reaction energy -0.25 eV   Ea = 0.94 eV

* * *

Reactions of C=C=c1ocnc1=C.N/C=C(/S)CO
* C=C[C@@]1([C@](S)(C=N)CO)OC=NC1=C, reaction energy -1.52 eV   Ea = 1.19 eV
* C=C=C1OC=NC1COC/C(S)=C\N, reaction energy -0.46 eV   Ea = 2.37 eV